Loss of propene, calculated (electronic energies, gas phase; products apart, ions in contact; closed-shell steps only)

(barrier, reaction energy; kJ/mol)
C=CCC(S)(Cl)SNC | C=CC.CNSC(=S)Cl | 165 ± 3 | +45 ± 3
C=C(/N=N/CCN)OCCC | C=CC.CC(=O)/N=N/CCN | 206 ± 3 | +17 ± 3
C/C=C(\C=O)OCCC | C=CC.CCC(=O)C=O | 206 ± 2 | +23 ± 2
C=C(S)C(C)(P)CCC | C/C(P)=C(/C)S.C=CC | 224 ± 3 | +79 ± 3
CC(C)CC(O)=[OH+] | C=CC.CC(O)=[OH+] | 230 ± 1 | +56 ± 1
C=CC(C)COC(C)C | C=CC.C=CC(C)CO | 293 ± 2 | +74 ± 2
C=CCC(=C)C(C)(C)CC | C#CC(C)(C)CC.C=CC | 294 ± 2 | +137 ± 2
C=C(O)C(=O)CCC | C=CC.CC(O)=C=O | 324 ± 2 | +199 ± 1